Computed activation energies (gas phase, no zero-point energy; relative to separate molecules; closed-shell steps only; from a machine-learned potential)

reaction, barrier (kcal/mol)
C=CC(Br)=C=O.CNC=C(O)O >> CN[C@H](C(=O)O)[C@H](C)C(Br)=C=O  21.6 ± 0.8
C=CC(Br)=C=O.CNC=C(O)O >> C=C[C@](Br)(C=O)[C@H](NC)C(=O)O  40.5 ± 0.8
C=CC(Br)=C=O.CNC=C(O)O >> C/C=C(/Br)C(=O)CNC=C(O)O  54.0 ± 0.8
O=C1C=C(O)CC1 >> O=C1CCC(=O)C1  66.8 ± 0.3
O=C1C=C(O)CC1 >> OC1=C=C(O)CC1  73.2 ± 0.3
O=C1C=C(O)CC1 >> OC1=CCC(O)=C1  75.9 ± 0.3
O=C1C=C(O)CC1 >> CCC(=O)C=C=O  85.2 ± 0.3
O=C1C=C(O)CC1 >> C=C(O)CC=C=O  85.2 ± 0.3
O=C1C=C(O)CC1 >> O=C1C[C@H]2C(=O)[C@@H]12.[H][H]  88.7 ± 0.3
O/C=C\C1(O)C=NC=CC1 >> O=C[C@H]1[C@H]2N=CCC[C@@]12O  34.7 ± 0.7
O/C=C\C1(O)C=NC=CC1 >> O/C=C\C1(O)C=CC=NC1  46.0 ± 0.7
O/C=C\C1(O)C=NC=CC1 >> O/C=C\C1C=NC=C(O)C1  52.1 ± 0.7
O/C=C\C1(O)C=NC=CC1 >> O/C=C\C1=CN=CC(O)C1  59.8 ± 0.7
O/C=C\C1(O)C=NC=CC1 >> C=N/C=C\C/C(O)=C/C=O  61.8 ± 0.7
O/C=C\C1(O)C=NC=CC1 >> O/C=C1/[C@H]2N=CCC[C@@]12O  63.0 ± 0.7
O/C=C\C1(O)C=NC=CC1 >> O[C@H]1[C@@H]2[C@@H]3C=N[C@H]1[C@@]2(O)C3  67.9 ± 0.7
C/N=C(/C)SC.NCCOC=S >> C=NC(C)(SC)SCOCCN  36.0 ± 0.8
C/N=C(/C)SC.NCCOC=S >> C=N[C@](C)(SC)[C@@H](S)OCCN  41.5 ± 0.8
C/N=C(/C)SC.NCCOC=S >> C/N=C(/C)SCC(S)OCCN  67.8 ± 0.8